Isomers, calculated energies in kcal/mol (gas phase, electronic energies; best shapes found; ±0.6 kcal/mol)

C=C1C=C(Cl)OC1=N  0.0
ClC1C=C2CN=C2O1  40.6
ClC1=CC2=C(NC2)O1  43.8
ClC1=C[C@]23CN2[C@H]3O1  50.5